Calculated reaction energies (gas phase, no zero-point energy; reactants and products apart; closed-shell steps only; ±0.6 kcal/mol)

reaction, reaction energy (kcal/mol)
B[C@H](CCl)[C@@H](O)CO >> BCl.C=CC(O)CO  -5.4
B[C@H](CCl)[C@@H](O)CO >> B/C(=C\CO)CCl.O  +9.8
B[C@H](CCl)[C@@H](O)CO >> BC(CCl)C(=C)O.O  +6.1
C=C(COC=S)/C(C)=C\O >> C/C(C=O)=C(/C)COC=S  -8.3
C=C(COC=S)/C(C)=C\O >> CC1=C2CO[C@H](SC2)[C@H]1O  +23.1
C=C(COC=S)/C(C)=C\O >> C[C@]1(C=O)C[C@@H]1COC=S  -2.0
C=C(COC=S)/C(C)=C\O >> C/C(COC=S)=C1\CC1O  +22.0
CC1=CC(F)C(C)=CC1 >> Cc1ccc(C)cc1.F  -18.9
CC1=CC(F)C(C)=CC1 >> C[C@H]1C=C[C@]2(C)[C@H]1[C@@H]2F  +19.7
CC1=CC(F)C(C)=CC1 >> C[C@H]1C(F)=C[C@@]2(C)C[C@@H]12  +15.4
CCC1CC=C1Cl >> C=C/C(Cl)=C/CC  -9.1
CCC1CC=C1Cl >> C=C/C(Cl)=C\CC  -7.4
CCC1CC=C1Cl >> C=C.ClC1=CCC1  +28.1
CCP(S)CC.SC1CN1 >> CCP(CC)SC(S)NC  -29.1
CCP(S)CC.SC1CN1 >> CCP(CC)SCNCS  -29.3
CC1=C(C)[C@@H]2C[C@H]1N2 >> CC1=CC[C@H]2N[C@@]12C  -21.1
CC1=C(C)[C@@H]2C[C@H]1N2 >> CC1=CN[C@H]2C[C@@]12C  -19.3